Addition: 15 computed examples (electronic energies, gas phase; relative to separate molecules; closed-shell steps only; machine-learned potential, ±0.7 kcal/mol)

(reaction energy; kcal/mol)
BC.N#C/C=C\C#N | CBC(C#N)CC#N | -36.4
CBC.N#C/C=C/Cl | CB(C)C(Cl)CC#N | -36.6
C=CO.N#C/C=C/F | N#CCC(F)CC=O | -35.7
C1=CCC=C1.N#C/C=C\[SiH3] | N#C/C=C\[SiH2]C1C=CCC1 | -26.6
C=CC/C=C\C#N.O=[O+][O-] | C=CC/C=C(\C#N)OOO | -40.9
C=C(N)SC=N.C=CCC#CS | C=CC/C=C(\S)CC(=N)SC=N | -42.6
N#C/C=C/B(O)O.Nc1ccccc1 | N=C1C=CC=CC1C(=N)/C=C/B(O)O | 22.9
N#C/C=C\C(F)(F)F.S | N=C=CC(S)C(F)(F)F | 1.4
CC(C)/C=C/C#N.O=CO | CC(C)CC(C#N)OC=O | -9.0
C=C/C=C\OC.C=CC#N | C=CC(=N)CC=C=COC | 6.9
N#C/C=C/C1CC1.NN | N#CC(CC1CC1)NN | -17.3
C#N.CS(=O)(=O)/C=C\C#N | CS(=O)(=C=CC#N)OC=N | 43.9
N#C/C=C/C=O.[SiH4] | N=C=CC([SiH3])C=O | -4.3
CC#C/C=C/C#N.Oc1ccccc1 | CC=C=CC(C#N)c1ccccc1O | -19.1
C=COC.N#C/C=C/C=O | C=C(OC)C(C=O)C=C=N | 1.1